Computed reactions, easiest found (electronic energies, gas phase; reactants and products apart; closed-shell steps only; from a machine-learned potential)

From C#CCC(=O)CP(C)C
- C#CCC(=C)O.C=PC: activation energy 217 ± 3 kJ/mol   energy change 174 ± 3 kJ/mol
- CP(C)Cc1ccco1: activation energy 251 ± 3 kJ/mol   energy change -124 ± 3 kJ/mol
- C#C/C=C(/O)CP(C)C: activation energy 261 ± 3 kJ/mol   energy change 22 ± 3 kJ/mol  ([1,3] hydrogen shift)
- C#CC/C(O)=C/P(C)C: activation energy 274 ± 3 kJ/mol   energy change 25 ± 3 kJ/mol  ([1,3] hydrogen shift)
- C=C=C.CP(C)C=C=O: activation energy 280 ± 3 kJ/mol   energy change 95 ± 3 kJ/mol
- CP(C)CC1C=C=CO1: activation energy 281 ± 3 kJ/mol   energy change 181 ± 3 kJ/mol
- C#CC=C=O.CP(C)C: activation energy 359 ± 3 kJ/mol   energy change 114 ± 3 kJ/mol


From C=C1CN1CC.PC1C=CC1
- CCN1C[C@@H]1C[C@H]1C=C(P)C1: activation energy 148 ± 3 kJ/mol   energy change -149 ± 3 kJ/mol  (addition)


From FC(=S)/N=N/[SiH]1NO1
- FC(=S)[SiH]1NO1.N#N: activation energy 91 ± 2 kJ/mol   energy change -211 ± 2 kJ/mol  (loss of nitrogen)
- FC(=S)N/N=[Si]1/NO1: activation energy 195 ± 3 kJ/mol   energy change 7 ± 2 kJ/mol  ([1,3] hydrogen shift)
- FC(=S)N1N[Si]12NO2: activation energy 200 ± 2 kJ/mol   energy change -44 ± 2 kJ/mol


From CC(C)(C)CC(=O)CC1CC1
- C=CCCC(=O)CC(C)(C)C: activation energy 286 ± 9 kJ/mol   energy change -26 ± 2 kJ/mol
- C=C(C)CC(=O)CC(C)(C)C: activation energy 289 ± 9 kJ/mol   energy change -36 ± 2 kJ/mol
- CC(C)(C)/C=C(\O)CC1CC1: activation energy 303 ± 2 kJ/mol   energy change 45 ± 2 kJ/mol  ([1,3] hydrogen shift)
- C1=CC1.C=C(O)CC(C)(C)C: activation energy 323 ± 2 kJ/mol   energy change 256 ± 2 kJ/mol
- CC(C)(C)C=C=O.CC1CC1: activation energy 363 ± 2 kJ/mol   energy change 113 ± 2 kJ/mol
- CC(C)(C)C.O=C=CC1CC1: activation energy 377 ± 2 kJ/mol   energy change 111 ± 2 kJ/mol


From CC1=NC1(O)S.CCO/C=C/F
- CCO[C@@H](CF)S[C@@]1(O)N=C1C: activation energy 179 ± 4 kJ/mol   energy change -113 ± 4 kJ/mol  (addition)
- CCO[C@@H]([C@@H](O)F)[C@]1(C)N=C1S: activation energy 196 ± 4 kJ/mol   energy change -136 ± 4 kJ/mol


From CC[C@@H](O)[C@](C)(N)O
- CCC(O)C(C)=O.N: activation energy 175 ± 2 kJ/mol   energy change 35 ± 2 kJ/mol  (loss of ammonia)
- CCC(O)C(C)=N.O: activation energy 211 ± 2 kJ/mol   energy change 50 ± 2 kJ/mol  (loss of water)
- C/C=C/C(C)(N)O.O: activation energy 307 ± 2 kJ/mol   energy change 69 ± 2 kJ/mol  (loss of water)
- C=C(O)C(O)CC.N: activation energy 329 ± 2 kJ/mol   energy change 89 ± 2 kJ/mol  (loss of ammonia)
- C.CCC(O)C(N)=O: activation energy 334 ± 2 kJ/mol   energy change -12 ± 2 kJ/mol  (loss of methane)